Calculated reaction path (gas phase, no zero-point energy; ±1.5 kcal/mol)

C=CB1CC(=O)C2(SN1)SS2 → C=CB1CC(=O)C(S[S-])=[S+]N1 (ring opening)

17
reactant, positions in Å
C 2.641 0.707 -1.089
C 1.980 -0.402 -0.732
B 0.710 -0.398 0.166
C -0.483 -1.435 0.041
C -1.795 -0.739 -0.217
O -2.585 -1.066 -1.062
C -2.059 0.495 0.672
S -0.927 0.720 2.024
N 0.522 0.604 1.134
S -3.743 0.855 1.122
S -2.617 1.963 -0.222
H 3.509 0.681 -1.733
H 2.316 1.689 -0.763
H 2.338 -1.346 -1.133
H -0.582 -1.915 1.024
H -0.351 -2.204 -0.715
H 1.150 1.384 1.251

17
transition state, 29.6 kcal/mol above the reactant
C 2.489 0.699 -1.243
C 1.981 -0.438 -0.749
B 0.746 -0.462 0.190
C -0.433 -1.518 0.101
C -1.765 -0.833 -0.071
O -2.584 -1.119 -0.915
C -2.032 0.301 0.868
S -0.865 0.725 2.036
N 0.581 0.548 1.160
S -3.572 1.084 0.921
S -2.746 2.575 -0.159
H 3.310 0.709 -1.947
H 2.071 1.665 -0.981
H 2.410 -1.373 -1.097
H -0.469 -2.032 1.073
H -0.319 -2.261 -0.684
H 1.220 1.322 1.265

17
product, -2.7 kcal/mol relative to the reactant
C 2.915 0.046 -1.122
C 2.070 -0.811 -0.534
B 0.689 -0.398 0.051
C -0.585 -1.334 0.045
C -1.821 -0.570 -0.322
O -2.608 -0.907 -1.180
C -2.072 0.675 0.465
S -0.880 1.579 1.285
N 0.531 0.877 0.614
S -3.647 1.151 0.702
S -3.540 2.673 1.913
H 3.856 -0.271 -1.549
H 2.676 1.099 -1.220
H 2.356 -1.859 -0.517
H -0.719 -1.679 1.079
H -0.501 -2.204 -0.601
H 1.302 1.525 0.662

Changing bonds at start, saddle and product (Å; atoms numbered as listed): C7-S11 1.81, 2.60, 2.87